Isomers by computed energy, kcal/mol (electronic energies, gas phase; best shapes found; machine-learned potential, ±0.6 kcal/mol)

COC1(C)CCCC=N1  0.0
C[C@@]12CCC[C@@H]1N2CO  9.2
C=C1CCCC1NOC  41.1
CON1[C@H]2CCC[C@]21C  46.6

---

CC1(CP)BOBC1  0.0
CC1(CP)CBBO1  47.5
B[C@H]1BO[C@]1(C)CP  49.4
C/C(=C\P)CBBO  55.0